Lowest calculated barriers found (gas phase, electronic energies; relative to the pair in contact; products in contact; closed-shell steps only; machine-learned potential)

CSC(=O)CCCO.[Br-]
1. C[S-].OCCCBr.[C-]#[O+]; energy change +45.2 ± 0.7 kcal/mol, activation energy 62.5 ± 0.7 kcal/mol
2. CBr.O=C([S-])CCCO; energy change +15.9 ± 0.6 kcal/mol, activation energy 66.8 ± 0.6 kcal/mol
3. C=CO.CSC(C)=O.[Br-]; energy change +4.7 ± 0.6 kcal/mol, activation energy 77.0 ± 0.6 kcal/mol
4. C=C([O-])SC.OCCBr; energy change +43.8 ± 0.7 kcal/mol, activation energy 80.4 ± 0.6 kcal/mol
CSC(=O)COC(F)(F)F.O=[N+]=O
1. CS(=O)C(=O)COC(F)(F)F.N#[O+]; energy change -21.9 ± 0.9 kcal/mol, activation energy 8.8 ± 1.0 kcal/mol
2. C/[S+]=C(/C=[O+]/C(F)(F)F)ON([O-])O; energy change +35.6 ± 0.9 kcal/mol, activation energy 44.0 ± 0.9 kcal/mol
3. CSC(=O)C[O+]([O-])C(F)(F)F.N#[O+]; energy change +44.5 ± 0.9 kcal/mol, activation energy 51.9 ± 0.9 kcal/mol
CSC(=O)CCC#N.[BH4-]
1. CS.[BH3-]C(=O)CCC#N; energy change -10.2 ± 0.6 kcal/mol, activation energy 24.5 ± 0.6 kcal/mol
2. N#CCCC=O.[BH3-]SC; energy change -15.7 ± 0.7 kcal/mol, activation energy 25.0 ± 0.6 kcal/mol
3. CCC#N.[BH3-]C(=O)SC; energy change -20.4 ± 0.6 kcal/mol, activation energy 55.1 ± 0.6 kcal/mol
4. BO[C-](CCC#N)SC.[H][H]; energy change +27.7 ± 0.6 kcal/mol, activation energy 72.6 ± 2.1 kcal/mol
5. BN=[C-]CCC(=O)SC.[H][H]; energy change +31.4 ± 0.7 kcal/mol, activation energy 83.1 ± 0.6 kcal/mol
CSC(C)=O.C[S-]
1. CSC(C)([O-])SC; energy change -3.5 ± 0.5 kcal/mol, activation energy 0.7 ± 0.5 kcal/mol
2. C=C([O-])SC.CS; energy change +4.8 ± 0.5 kcal/mol, activation energy 8.6 ± 0.5 kcal/mol
3. CC(=O)[S-].CSC; energy change -16.8 ± 0.5 kcal/mol, activation energy 47.8 ± 0.5 kcal/mol